Calculated relative energies of isomers, kJ/mol (electronic energies, gas phase; best shapes found; machine-learned potential, ±3 kJ/mol)

| isomer | energy |
|---|---|
| C/C=C(/F)S/N=N/CCC | 0 |
| C=CC(F)S/N=N/CCC | 10 |
| CCC/N=N/SC1(F)CC1 | 34 |